Calculated reactions, lowest barriers found (electronic energies, gas phase; products apart)

Start: CNCNC=O
→ C=NC.N=CO: ΔE = +28.5 ± 0.4 kcal/mol   barrier 37.2 ± 0.4 kcal/mol
→ CNC/N=C\O: ΔE = +11.5 ± 0.4 kcal/mol   barrier 45.5 ± 0.4 kcal/mol
→ CNCOC=N: ΔE = +14.3 ± 0.4 kcal/mol   barrier 47.3 ± 0.4 kcal/mol  ([1,3] shift of a group)
→ CNC/N=C/O: ΔE = +12.6 ± 0.4 kcal/mol   barrier 47.9 ± 0.5 kcal/mol  ([1,3] hydrogen shift)

Start: CCC1=C(CC)C(C)(F)CO1
→ CCC1=C(C)COC1(F)CC: ΔE = -4.8 ± 0.8 kcal/mol   barrier 44.0 ± 0.8 kcal/mol  ([1,3] shift of a group)
→ CCc1occ(C)c1CC.F: ΔE = 0.0 ± 0.8 kcal/mol   barrier 44.0 ± 0.8 kcal/mol  (loss of hydrogen fluoride)
→ C.C=C1/C(=C\C)OCC1(C)F: ΔE = +25.1 ± 0.8 kcal/mol   barrier 82.9 ± 2.1 kcal/mol  (loss of methane)
→ CC/C=C(\CC)C(C)(F)C=O: ΔE = +10.3 ± 0.8 kcal/mol   barrier 104.9 ± 2.1 kcal/mol
→ CC=C=C(CC)OCC(C)F: ΔE = +36.5 ± 0.8 kcal/mol   barrier 120.5 ± 0.8 kcal/mol

Start: C=NN=C=C(N)COC
→ C=NC(N)(C#N)COC: ΔE = -44.2 ± 0.6 kcal/mol   barrier 18.3 ± 2.1 kcal/mol  ([1,3] shift of a group)
→ C=N.COCC(=N)C#N: ΔE = -25.7 ± 0.6 kcal/mol   barrier 36.9 ± 0.6 kcal/mol
→ C=N/N=C/C1(N)COC1: ΔE = -13.8 ± 0.6 kcal/mol   barrier 37.4 ± 0.6 kcal/mol
→ C=N/N=C/C(=C)N.C=O: ΔE = -13.8 ± 0.6 kcal/mol   barrier 45.0 ± 0.7 kcal/mol  (loss of formaldehyde)
→ CO/C=C(\N)C1=NN1C: ΔE = +4.0 ± 0.6 kcal/mol   barrier 55.1 ± 0.7 kcal/mol
→ COCC(=N)C1=NN1C: ΔE = +9.2 ± 0.6 kcal/mol   barrier 56.9 ± 0.7 kcal/mol
→ C=N/N=C/C(=N)COC: ΔE = -22.6 ± 0.6 kcal/mol   barrier 74.6 ± 0.7 kcal/mol  ([1,3] hydrogen shift)